Lowest calculated barriers found (electronic energies, gas phase; reactants and products apart)

reactant: C=C1CC2=C=CCOC12
product: C=CC#CCC(=C)C=O
reaction energy: -33.9 ± 0.4 kcal/mol
barrier: 18.4 ± 0.4 kcal/mol

reactant: C=C1CC2=C=CCOC12
product: C#CC1=CC(=C)C1.C=O
reaction energy: 4.5 ± 0.4 kcal/mol
barrier: 34.5 ± 0.4 kcal/mol

reactant: C=C1CC2=C=CCOC12
product: C1=C2C[C@@]34C[C@]23[C@@H]4OC1
reaction energy: 17.5 ± 0.4 kcal/mol
barrier: 60.9 ± 2.0 kcal/mol

reactant: C=C=CN.O=C1PCC1Cl
product: C=CC(N)OC1=C(Cl)CP1
reaction energy: -22.3 ± 0.7 kcal/mol
barrier: 20.8 ± 0.8 kcal/mol

reactant: C=C=CN.O=C1PCC1Cl
product: C#C[C@@H](N)[C@@]1(O)PC[C@@H]1Cl
reaction energy: -15.2 ± 0.7 kcal/mol
barrier: 34.9 ± 0.7 kcal/mol